Isomers by computed energy, kcal/mol (gas phase, no zero-point energy; best shapes found; machine-learned potential)

| isomer | energy |
|---|---|
| C=C(C)[C@@H]1OC[C@@H](N)O1 | 0.0 |
| C=C(C)C(O)OCC=N | 9.0 ± 0.6 |
| C=C(C)C(OC)OC=N | 9.2 ± 0.6 |

| isomer | energy |
|---|---|
| CCCC1OCCCO1 | 0.0 |
| CCCOCC(=O)CC | 4.5 ± 0.4 |
| CCC1COCCCO1 | 10.4 ± 0.4 |
| CCCCOCCC=O | 10.5 ± 0.4 |
| CC/C=C/OCCCO | 18.3 ± 0.4 |
| C=CCOCC(O)CC | 19.6 ± 0.4 |
| C=CCOC(CC)CO | 20.3 ± 0.4 |

| isomer | energy |
|---|---|
| C=CC(C)OC(=O)OC | 0.0 |
| C=CC(COC=O)OC | 20.0 ± 0.4 |
| C=CC(COC)OC=O | 21.5 ± 0.4 |
| C=C[C@@H]1CO[C@H](OC)O1 | 24.7 ± 0.4 |

| isomer | energy |
|---|---|
| CCC(C)C(C)=S | 0.0 |
| C=C(C)C(S)CC | 3.8 ± 0.5 |
| C=C(CC)C(C)S | 5.0 ± 0.5 |
| CC[C@@H]1C[C@]1(C)S | 10.6 ± 0.5 |

| isomer | energy |
|---|---|
| CCC(=O)S | 0.0 |
| CCC(O)=S | 2.5 ± 0.3 |
| C/C=C(\O)S | 17.2 ± 0.3 |

| isomer | energy |
|---|---|
| C1N[C@@H]2OC[C@H]1O2 | 0.0 |
| C1CN2COC1O2 | 28.0 ± 0.5 |
| C1ON2COC1C2 | 37.0 ± 0.5 |
| OCN1CC=CO1 | 38.8 ± 0.5 |
| [O-]CC1C=NC[OH+]1 | 81.7 ± 0.6 |

| isomer | energy |
|---|---|
| C=C1OCO/C1=C(\C)O | 0.0 |
| C/C(O)=C1\CC1OC=O | 1.4 ± 0.4 |
| CC(=O)[C@@]12C[C@@H]1OCO2 | 4.2 ± 0.4 |
| C=C(O)[C@@]12C[C@@H]1OCO2 | 17.1 ± 0.4 |
| CC(=O)C1=CC1OCO | 29.8 ± 0.4 |
| CC(=O)C1(OCO)C=C1 | 31.3 ± 0.4 |

| isomer | energy |
|---|---|
| C=CC(=C=O)/C(F)=C(\Cl)Br | 0.0 |
| O=C1CC=C1/C(F)=C(\Cl)Br | 0.1 ± 0.7 |
| O=C1C=C/C1=C(/F)C(Cl)Br | 2.6 ± 0.7 |
| O=C1C[C@@H]2C1=C(F)[C@@]2(Cl)Br | 24.7 ± 0.7 |
| OC1=CC=C1/C(F)=C(\Cl)Br | 42.9 ± 0.7 |

| isomer | energy |
|---|---|
| CCSC(=S)CO | 0.0 |
| CCS/C(S)=C\O | 4.7 ± 0.5 |
| CC[SH]1=[O+]CC=1[S-] | 64.4 ± 0.5 |

| isomer | energy |
|---|---|
| C=C1C(=O)OC(O)=C1/C=N/C | 0.0 |
| C=C(C(=O)O)C(=C=O)/C=N/C | 6.8 ± 0.8 |
| C=C1C(=C=NC)C(=O)OC1O | 12.4 ± 0.8 |
| C[N+]1=CC(=C=O)/C(=C(/[O-])O)C1 | 29.0 ± 0.8 |